Calculated reaction energies (electronic energies, gas phase; products apart; closed-shell steps only; from a machine-learned potential)

reactant: C[C:1]12[O:2][N:3]1C=N[S:4]2
product: C[C:1](=[O:2])/[N:3]=C\N=[S:4]
bonds: broken C1-S4, O2-N3
reaction energy: -0.89 ± 0.09 eV

---

reactant: C/C([OH:1])=[C:2](/CN)C(C)O
product: CC(=[O:1])[C@H:2](CN)[C@H](C)O
bonds: broken O1-H3; formed C2-H3
reaction energy: -0.57 ± 0.03 eV

reactant: C[CH:2](/C(CN)=C(/O)[CH3:1])[OH:3]
product: C/[CH:2]=C(/CN)C(O)=[CH2:1].[OH2:3]
bonds: broken C1-H4, C2-O3; formed O3-H4
reaction energy: +0.49 ± 0.03 eV

reactant: C/C(O)=C(/CN)[CH:1]([CH3:2])[OH:3]
product: C/C(O)=C(/CN)[CH:1]=[CH2:2].[OH2:3]
bonds: broken C1-O3, C2-H4; formed O3-H4
reaction energy: +0.38 ± 0.03 eV

reactant: CC(/[C:2](CN)=[C:1](\C)O)[OH:3]
product: C[C@H]1[C@:2](CN)([C@@H:1](C)O)[O:3]1
bonds: broken O3-H4; formed C1-H4, C2-O3
reaction energy: +0.61 ± 0.03 eV

reactant: C/C(O)=C(/CN)[CH:1]([CH3:2])[OH:3]
product: C/C(O)=C(/CN)[CH:1]=[O:3].[CH4:2]
bonds: broken C1-C2, O3-H4; formed C2-H4
reaction energy: +0.15 ± 0.03 eV

reactant: NC/C(=C(\O)[CH3:1])[CH:2](O)[CH3:3]
product: NC/C(C(O)=[CH2:1])=[CH:2]/O.[CH4:3]
bonds: broken C1-H4, C2-C3; formed C3-H4
reaction energy: +0.76 ± 0.03 eV